[R]C=C with hydrogen sulfide (addition): calculated barriers for 10 substituents R (gas phase, no zero-point energy; relative to separate molecules; lowest routes found; machine-learned potential)

R = methyl: C=CC.S → CC(C)S

| R | barrier (kcal/mol) | reaction energy (kcal/mol) |
|---|---|---|
| 4-methoxyphenyl | 42.2 ± 2.1 | -19.3 ± 0.8 |
| 4-(trifluoromethyl)phenyl | 42.7 ± 2.2 | -19.8 ± 0.9 |
| trimethylsilyl | 44.1 ± 0.5 | -22.0 ± 0.5 |
| allyl | 44.3 ± 0.5 | -23.2 ± 0.4 |
| ethyl | 45.4 ± 0.4 | -22.5 ± 0.3 |
| chloromethyl | 46.1 ± 0.4 | -23.6 ± 0.4 |
| fluoro | 47.6 ± 0.3 | -23.8 ± 0.3 |
| H | 48.0 ± 0.2 | -23.1 ± 0.2 |
| methyl | 48.1 ± 0.3 | -22.2 ± 0.3 |
| cyanomethyl | 48.6 ± 0.5 | -22.9 ± 0.4 |